Calculated reaction energies (electronic energies, gas phase; reactants and products apart; closed-shell steps only; machine-learned potential)

Start: NOCC(=O)CCl

| product | reaction energy (kJ/mol) | kind |
|---|---|---|
| NO/C=C(\O)CCl | +25 ± 2 |  |
| NOC/C(O)=C\Cl | +35 ± 2 | [1,3] hydrogen shift |
| NO/C=C(/O)CCl | +47 ± 2 | [1,3] hydrogen shift |

Start: CC(O)CC1COC1

| product | reaction energy (kJ/mol) | kind |
|---|---|---|
| C=CCC(C)O.C=O | +33 ± 1 | retro-[2+2] cycloaddition |
| C/C=C/C1COC1.O | +54 ± 1 | loss of water |
| C=CCC1COC1.O | +65 ± 1 | loss of water |
| C[C@@H]1CO[C@](C)(O)C1 | -136 ± 1 |  |
| CC(O)C[C-]1C[OH+]C1 | +357 ± 2 | hydrogen shift |
| C.O=CCC1COC1 | +48 ± 1 | loss of methane |
| CC1COC1.CC=O | +58 ± 1 | loss of acetaldehyde |
| C[C@@H](O)[C@@H]1C[C@H]1CO | -27 ± 1 |  |

Start: C/C(N=C=N)=N/C(=O)O

| product | reaction energy (kJ/mol) | kind |
|---|---|---|
| Cc1nc(O)oc(=N)n1 | -27 ± 3 | ring closure (ring of 6) |
| C/C(N=C(O)O)=N/C#N | +19 ± 3 | [1,7] hydrogen shift |
| CC(=N)N=C=N.O=C=O | -23 ± 3 | loss of carbon dioxide |

Start: NCC(=S)C(O)NN=O

| product | reaction energy (kJ/mol) | kind |
|---|---|---|
| NCC(=S)C(O)/N=N/O | +8 ± 3 | [1,3] hydrogen shift |
| NCC(=S)C([OH2+])/N=N\[O-] | +188 ± 3 | [1,3] hydrogen shift |
| N=C(O)C(=S)CN.N=O | +71 ± 9 |  |
| NCc1so[nH][nH]c1O | +74 ± 3 |  |
| NCC(=S)/C=N/N=O.O | +91 ± 3 | loss of water |
| N/C=C(/S)C(O)NN=O | -22 ± 3 | [1,3] hydrogen shift |
| NCC(=S)C=O.NN=O | +63 ± 3 |  |
| NC/C(S)=C(\O)NN=O | -6 ± 3 | [1,3] hydrogen shift |

Start: OC[N+]#C/C=C\CCl

| product | reaction energy (kJ/mol) | kind |
|---|---|---|
| [OH2+]CN=C=C=CCCl | +211 ± 2 | [1,5] hydrogen shift |
| [OH+]=C/N=C/C=C\CCl | -14 ± 2 | [1,3] hydrogen shift |
| OC[NH+]=C=C/C=C\Cl | +49 ± 2 | [1,5] hydrogen shift |
| [OH+]=CN=C=CCCCl | +33 ± 2 | [1,5] hydrogen shift |

Start: CP[C@@]1(C)CCC[C@]1(C)F

| product | reaction energy (kJ/mol) | kind |
|---|---|---|
| CPC1(C)CCC=C1C.F | +50 ± 3 | loss of hydrogen fluoride |
| C/P=C(\C)CCCC(C)F | +66 ± 3 |  |
| C=C(F)CCCC(C)PC | +83 ± 3 |  |

Start: COC(O)=C=C=C=O

| product | reaction energy (kJ/mol) | kind |
|---|---|---|
| COC(=O)C1=CC1=O | -111 ± 1 |  |
| COC(=O)C#CC=O | -135 ± 1 | [1,5] hydrogen shift |
| COC(=O)C=C=C=O | -160 ± 1 | [1,3] hydrogen shift |
| COC1(O)C2=C1C2=O | +131 ± 2 |  |
| CO.O=C=C=C=C=O | +86 ± 8 | loss of methanol |

Start: C=C[C@@H]1[C@@H](C)[C@@H]1CCC

| product | reaction energy (kJ/mol) | kind |
|---|---|---|
| C/C=C\C(C)/C=C/CC | -22 ± 2 |  |
| C/C=C\C(C)=C\CCC | -30 ± 2 |  |
| C=C/C(=C\C)CCCC | -32 ± 2 |  |
| C=CC(/C=C\CC)CC | -13 ± 2 |  |
| C[C@H]1CC[C@@H]2[C@@H](C)[C@@H]2C1 | -77 ± 2 |  |

Start: NN([SiH3])/C(=C/[SiH3])C(O)S

| product | reaction energy (kJ/mol) | kind |
|---|---|---|
| NN([SiH3])[C@@]1(C[SiH3])S[C@@H]1O | +7 ± 3 |  |
| NN([SiH3])/C(C=S)=C/[SiH3].O | +54 ± 3 | loss of water |
| NN([SiH3])/C(C=O)=C/[SiH3].S | +35 ± 3 | loss of hydrogen sulfide |
| NN([SiH3])/C(C=[SiH2])=C/O.S | +161 ± 3 | loss of hydrogen sulfide |

Start: CC[SiH](C)C=O

| product | reaction energy (kJ/mol) | kind |
|---|---|---|
| [CH]O[SiH](C)CC | +117 ± 2 | [1,2] shift of a group |
| CC/[Si](C)=C/O | +114 ± 2 | [1,3] hydrogen shift |
| C[Si@@H]1CC[C@@H]1O | +28 ± 2 |  |
| C=C.C[SiH2]C=O | +141 ± 2 | loss of ethylene |

Start: C#CC1=CC1F.N#CCOC#N

| product | reaction energy (kJ/mol) | kind |
|---|---|---|
| N#COCC1=N[C@@H]2C(=C=C1)[C@@H]2F | -69 ± 4 | [4+2] cycloaddition |
| C=C(N=C=COC#N)C1=CC1F | -44 ± 4 | addition |

Start: CC1(CCl)C=CC1

| product | reaction energy (kJ/mol) | kind |
|---|---|---|
| C=C/C=C(/C)CCl | -43 ± 2 | ring opening |
| C=C/C=C(\C)CCl | -45 ± 2 | ring opening |
| CC1(Cl)CC=CC1 | -108 ± 2 |  |
| ClC[C@@]12CC[C@@H]1C2 | +20 ± 2 |  |